Easiest reactions found, calculated (electronic energies, gas phase; reactants and products apart; closed-shell steps only; machine-learned potential)

From C#COC1(CC)CNNC1
  C=C=O.CC=C1CNNC1   reaction energy -43 ± 3 kJ/mol   activation energy 132 ± 3 kJ/mol
  C=C=O.CCC1=CNNC1   reaction energy -66 ± 3 kJ/mol   activation energy 155 ± 3 kJ/mol


From CC1=C(C)C(C)(N)ON1
  Cc1noc(C)c1C.N   reaction energy -58 ± 3 kJ/mol   activation energy 170 ± 3 kJ/mol
  CC1=C(C)C(C)(N)[OH+][N-]1   reaction energy 173 ± 3 kJ/mol   activation energy 226 ± 3 kJ/mol
  C=C1ONC(C)=C1C.N   reaction energy 63 ± 3 kJ/mol   activation energy 294 ± 3 kJ/mol


From O=C1CS1.O=CCNCO
  O=CCNCOC(=O)CS   reaction energy -150 ± 3 kJ/mol   activation energy 64 ± 3 kJ/mol
  OCN/C=C/OC1(O)CS1   reaction energy 4 ± 3 kJ/mol   activation energy 149 ± 3 kJ/mol
  O=CCNCOC1(O)CS1   reaction energy -32 ± 3 kJ/mol   activation energy 162 ± 3 kJ/mol
  OCNCC(O)OC1=CS1   reaction energy 116 ± 3 kJ/mol   activation energy 198 ± 3 kJ/mol


From C/C=C1\CNOCO1
  C/C=C(\CN)OC=O   reaction energy -187 ± 2 kJ/mol   activation energy 242 ± 9 kJ/mol
  CC#CCNOCO   reaction energy 86 ± 2 kJ/mol   activation energy 371 ± 2 kJ/mol